[1,2] hydrogen shift: 12 computed examples (gas phase, electronic energies; closed-shell steps only)

(barrier, reaction energy; kcal/mol)
CC1=CN(C)NC1C → CC1=CN(C)[NH2+][C-]1C: 80 ± 1, +54 ± 1
O=NC1=NCCC1 → [O-]/N=C1\CCC=[NH+]1: 63 ± 1, +13 ± 1
Cc1cn[nH]c1S → Cc1[c-][nH+][nH]c1S: 81 ± 1, +49 ± 1
C#Cn1c#[n+]cc1[O-] → C#CN1[C]N[C]C1=O: 78 ± 1, +21 ± 1
C#CC12CC(=C)C(=NN1)C2 → C#CC12CC(=C)[C-](C1)[NH+]=N2: 58 ± 2, +4 ± 2
O/C=C\C=C1\C=CC=[S+]1 → O[C]C/C=C1/C=CC=[S+]1: 89 ± 1, +61 ± 1
N#COCN=C1NN1 → N#COC/N=C1\[N-][NH2+]1: 40 ± 1, +8 ± 1
C=C1OCC2CNN=C12 → C=C1OCC2CN=[NH+][C-]12: 66 ± 1, +23 ± 1
CCCCC1=NCC=NC1 → CCCCC1=NC[C]NC1: 80 ± 1, +35 ± 1
O=C=C=[N+]=C=C[S-] → O=C=C=NC=C=S: 44 ± 1, +2 ± 1
O=C=C=[N+]=C=C[S-] → O=C=C=NC#CS: 59 ± 1, +18 ± 1
C[C@@]1(F)CCN=N[C@H]1Cl → CC1(F)CCN=[NH+][C-]1Cl: 64 ± 1, +10 ± 1